Calculated reactions, lowest barriers found (gas phase, electronic energies; relative to the pair in contact; products in contact; from a machine-learned potential, ±0.8 kcal/mol)

reactant: COC(=O)/C=C/NC(C)=O.[Br-]
product: COC(=O)C/C=N/C(C)=O.[Br-]
barrier: 40.6 kcal/mol
reaction energy: 21.1 kcal/mol

reactant: COC(=O)/C=C/NC(C)=O.[Br-]
product: CC(=N)[O-].COC(=O)/C=C/Br
barrier: 73.9 kcal/mol
reaction energy: 64.8 kcal/mol

reactant: COC(=O)/C=C/NC(C)=O.[Br-]
product: Br.COC(=O)/C=C/N=C(/C)[O-]
barrier: 80.7 kcal/mol
reaction energy: 45.4 kcal/mol

* * *

reactant: COC(=O)/C=C/C(F)(F)F.[BH4-]
product: B.CO/C([O-])=C/CC(F)(F)F
barrier: 9.8 kcal/mol
reaction energy: 3.9 kcal/mol

reactant: COC(=O)/C=C/C(F)(F)F.[BH4-]
product: B.C.O=C([O-])/C=C/C(F)(F)F
barrier: 20.2 kcal/mol
reaction energy: -11.0 kcal/mol

reactant: COC(=O)/C=C/C(F)(F)F.[BH4-]
product: O=C/C=C/C(F)(F)F.[BH3-]OC
barrier: 28.8 kcal/mol
reaction energy: -13.5 kcal/mol

* * *

reactant: COC(=O)/C=C/Cl.[CH2-]C#N
product: COC(=O)/C=C/CC#N.[Cl-]
barrier: 2.5 kcal/mol
reaction energy: -54.1 kcal/mol

reactant: COC(=O)/C=C/Cl.[CH2-]C#N
product: COC(=O)C([CH-]Cl)CC#N
barrier: 8.7 kcal/mol
reaction energy: -6.2 kcal/mol

* * *

reactant: CC#[O+].COC(=O)/C=C\[SiH3]
product: C/[O+]=C(/C=C\[SiH3])OC(C)=O
barrier: 1.2 kcal/mol
reaction energy: -4.7 kcal/mol

* * *

reactant: C=[O+]C.COC(=O)/C=C/N(C)C
product: C=O.COC(=CC=[N+](C)C)OC
barrier: 5.0 kcal/mol
reaction energy: -29.9 kcal/mol

* * *

reactant: CC(=O)[O-].COC(=O)/C=C/Cl
product: CC(=O)O.COC(=O)/C=[C-]/Cl
barrier: 8.0 kcal/mol
reaction energy: 7.6 kcal/mol